Computed reactions and their energies (gas phase, electronic energies; products apart; closed-shell steps only; from a machine-learned potential, ±0.6 kcal/mol)

reaction, reaction energy (kcal/mol)
CC1(N)CC(=O)P1 >> CC(=N)CC(O)=P  0.6
CC1(N)CC(=O)P1 >> C=C=O.CC(N)=P  20.6
CC1(N)CC(=O)P1 >> C/C(N)=C\C(O)=P  2.6
CC1(N)CC(=O)P1 >> CC1(N)CC(O)=P1  4.0
C/N=C(/COC)C1=CC1 >> C=NC(COC)=C1CC1  -11.9
C[C@@]12COC(=O)[C@]1(Br)O2 >> C=C1COC(=O)C1(O)Br  -12.9
C[C@@]12COC(=O)[C@]1(Br)O2 >> C[C@]1(C=O)O[C@@]1(Br)C=O  20.8
C[C@@]12COC(=O)[C@]1(Br)O2 >> CC1(Br)O[C]COC1=O  43.2
C[C@@]1(F)NCC[C@H](N)N1 >> CC1=NCCC(N)N1.F  6.1
C[C@@]1(F)NCC[C@H](N)N1 >> CC1(F)N=CCCN1.N  13.4
C[C@@]1(F)NCC[C@H](N)N1 >> CC(=N)NC(N)CCF  5.7
C[C@@]1(F)NCC[C@H](N)N1 >> C[C@]1(F)N[C@@H](N)[CH-]C[NH2+]1  74.4